Lowest calculated barriers found (electronic energies, gas phase; products apart; closed-shell steps only)

reaction, reaction energy, barrier (eV)
CC1C(=N)NP1C>>C=PC(C)C(=N)N  +0.58 ± 0.02  2.24 ± 0.02
CC1C(=N)NP1C>>C=PN/C(N)=C/C  +0.64 ± 0.02  2.31 ± 0.02
CC1C(=N)NP1C>>CC1C2(N)N=P12C  +0.03 ± 0.02  2.37 ± 0.02
CC1C(=N)NP1C>>CC=C=N.CP=N  +2.06 ± 0.02  2.60 ± 0.02
CC1C(=N)NP1C>>CC1=P2(C)NC12N  +0.38 ± 0.02  3.65 ± 0.02
C/C(N)=N\CC=N>>CC(=N)NCC=N  -0.13 ± 0.02  1.94 ± 0.02
C/C(N)=N\CC=N>>CC1(N)N=CCN1  -0.21 ± 0.02  2.35 ± 0.02
C/C(N)=N\CC=N>>C#N.C=NC(C)N  +0.94 ± 0.02  2.46 ± 0.02
C/C(N)=N\CC=N>>CC(=N)N1CC1N  +0.69 ± 0.02  2.93 ± 0.02
C/C(N)=N\CC=N>>C=N.C=NC(=C)N  +1.62 ± 0.02  3.19 ± 0.02
CCC(C)(C)/C=N/S>>CCC(C)(C)/C=[NH+]/[S-]  +0.25 ± 0.02  2.11 ± 0.03
CCC(C)(C)/C=N/S>>CCC(C)(C)C#N.S  -0.39 ± 0.02  2.51 ± 0.09
CCC(C)(C)/C=N/S>>C=C.CC(C)=CNS  +1.40 ± 0.03  2.57 ± 0.03
CCC(C)(C)/C=N/S>>CC1(C)CCC1NS  +0.41 ± 0.02  4.17 ± 0.02
C=C(NC)OC(C)CCC>>CCCC(C)O/C(C)=N\C  -0.33 ± 0.03  2.56 ± 0.03
C=C(NC)OC(C)CCC>>C/C=C\CC.C=C(O)NC  +0.71 ± 0.03  2.87 ± 0.03
C=C(NC)OC(C)CCC>>CCCC(C)OC(=N)CC  -0.82 ± 0.03  3.90 ± 0.03
C=C(NC)OC(C)CCC>>C=CNC.CCCCC=O  +0.57 ± 0.03  4.71 ± 0.03
O=C(F)CC1CONS1>>N=[S+]C(C[O-])CC(=O)F  +1.38 ± 0.09  1.56 ± 0.09
O=C(F)CC1CONS1>>O[C@@]1(F)C[C@H]2CON1S2  +0.18 ± 0.03  2.63 ± 0.03
O=C(F)CC1CONS1>>F.O=C=CC1CONS1  +1.41 ± 0.03  2.81 ± 0.03
O=C(F)CC1CONS1>>C1=CSNO1.C=C(O)F  +2.05 ± 0.03  3.32 ± 0.03
C=C(C(C)=O)C(C)(N)OCF>>CC(=O)/C(C)=C(/C)N.O=CF  -0.61 ± 0.03  1.56 ± 0.03
C=C(C(C)=O)C(C)(N)OCF>>C=O.CC(=O)/C(CF)=C(\C)N  +0.48 ± 0.03  1.78 ± 0.03
C=C(C(C)=O)C(C)(N)OCF>>C=C(O)C(=C)C(C)(N)OCF  +0.53 ± 0.03  3.12 ± 0.04
C=C(C(C)=O)C(C)(N)OCF>>C/C(O)=C1/C[C@@H](F)O[C@]1(C)N  -0.75 ± 0.03  3.35 ± 0.04
C=C(C(C)=O)C(C)(N)OCF>>CC(=O)[C@@]1(C)N[C@@]1(C)OCF  +0.32 ± 0.03  3.43 ± 0.03
C=C(C(C)=O)C(C)(N)OCF>>C.C=C(C(=N)OCF)C(C)=O  +0.44 ± 0.03  4.36 ± 0.03